Easiest reactions found, calculated (gas phase, no zero-point energy; relative to separate molecules; products apart, ions in contact)

O=COCCc1ccc(C(F)(F)F)cc1
  C=Cc1ccc(C(F)(F)F)cc1.O=CO   Ea = 218 ± 4 kJ/mol; energy change +59 ± 4 kJ/mol  (loss of formic acid)
  CCc1ccc(C(F)(F)F)cc1.O=C=O   Ea = 349 ± 4 kJ/mol; energy change -81 ± 4 kJ/mol  (loss of carbon dioxide)

* * *

C=C(CF)N=N.CC1(Cl)CSC1
  C=C(CF)[N-]N.CC1(Cl)C=[S+]C1   Ea = 192 ± 9 kJ/mol; energy change +157 ± 9 kJ/mol  (hydrogen transfer between molecules)

* * *

CCCC(=O)C(C)PF
  CCC[C@]1(O)[C@@H](C)P1F   Ea = 217 ± 3 kJ/mol; energy change +46 ± 3 kJ/mol
  CCC[C@]1(O)[C@H](C)P1F   Ea = 218 ± 9 kJ/mol; energy change +48 ± 3 kJ/mol
  C/C=P/F.CCCC=O   Ea = 261 ± 3 kJ/mol; energy change +105 ± 3 kJ/mol
  C=C.C=C(O)C(C)PF   Ea = 264 ± 3 kJ/mol; energy change +160 ± 3 kJ/mol  (loss of ethylene)
  C.CCCC(=O)/C=P/F   Ea = 350 ± 9 kJ/mol; energy change +68 ± 3 kJ/mol  (loss of methane)
  C=CPF.CCCC=O   Ea = 355 ± 3 kJ/mol; energy change +134 ± 3 kJ/mol
  C.CCCC(=O)/C=P\F   Ea = 369 ± 9 kJ/mol; energy change +67 ± 3 kJ/mol  (loss of methane)